Loss of ketene, calculated barrier and reaction energy (electronic energies, gas phase; products apart; closed-shell steps only; from a machine-learned potential, ±0.7 kcal/mol)

barrier, reaction energy in kcal/mol
C=C(O)CC(=C)SN | C=C(C)SN.C=C=O | 39.6 | 17.2
NC(=O)CB(O)O | C=C=O.NB(O)O | 43.3 | 24.0
C[Si](C)(C)CC(N)=O | C=C=O.C[Si](C)(C)N | 48.1 | 26.6
CC(=O)Oc1cc(CF)on1 | C=C=O.O=c1cc(CF)o[nH]1 | 49.9 | 35.6
CC(=O)Oc1ccno1 | C=C=O.Oc1ccno1 | 62.1 | 32.5
CC(=O)Cc1cc(C(N)=O)no1 | C=C1CC(C(N)=O)=NO1.C=C=O | 77.0 | 46.5
CC(=O)Nc1cc([SiH3])on1 | C=C=O.Nc1cc([SiH3])on1 | 79.2 | 38.6
CC(=O)Cc1cc(C(C)=O)no1 | C=C=O.CC(=O)c1cc(C)on1 | 90.1 | 25.3
CC(=O)Cc1cc(CF)on1 | C=C=O.Cc1cc(CF)on1 | 90.5 | 27.4
CC(=O)Cc1cc(CCO)on1 | C=C=O.Cc1cc(CCO)on1 | 91.4 | 28.0